Calculated relative energies of isomers, kcal/mol (electronic energies, gas phase; best shapes found; from a machine-learned potential, ±0.6 kcal/mol)

isomer,energy
CC1=C(N)C1OC=O,0.0
CC1=CC1(N)OC=O,3.4
CC1(OC=O)C=C1N,3.5
C/C([C]N)=C/OC=O,12.5

---

isomer,energy
CP(C)C(C=O)CO,0.0
CP(C)/C(=C\O)CO,4.0
CP(C)[C@H]1CO[C@H]1O,10.8
CP(C)[C@H]1CO[C@@H]1O,12.6

---

isomer,energy
CC1C(=S)C(=O)N1N,0.0
C/C=C1\SO\C1=N/N,22.5
CC1[C-]2[S+]3OC23N1N,81.7

---

isomer,energy
CC/C=C(\C=O)CC#N,0.0
C/C=C/C(C=O)CC#N,1.2
N#CCC(C=O)C1CC1,7.8
N=C=CC(C=O)C1CC1,36.1
N=C1CC1(C=O)C1CC1,43.8